Calculated start, saddle point and product (electronic energies, gas phase; from a machine-learned potential, ±0.7 kcal/mol)

CN/C(N)=C/N=C(C)C → CNC(=N)/C=N\C(C)C ([1,5] hydrogen shift)

Start (Å)
C 0.219 1.876 -3.021
N 0.207 1.952 -1.560
C 0.017 0.732 -0.888
N 1.031 -0.190 -1.149
C -1.064 0.482 -0.125
N -1.303 -0.704 0.601
C -0.525 -1.081 1.544
C 0.678 -0.335 2.051
C -0.830 -2.377 2.234
H 1.032 1.234 -3.343
H -0.714 1.476 -3.429
H 0.386 2.873 -3.422
H -0.475 2.623 -1.238
H 0.923 -1.053 -0.644
H 1.954 0.200 -1.036
H -1.913 1.148 -0.193
H 0.668 -0.322 3.141
H 1.597 -0.843 1.749
H 0.704 0.682 1.670
H -0.977 -2.216 3.303
H -1.723 -2.825 1.807
H 0.008 -3.070 2.129

Saddle point (Å), 41.9 kcal/mol above the start
C 0.134 1.581 -3.088
N -0.514 1.742 -1.806
C -0.140 1.009 -0.713
N 0.763 0.012 -0.886
C -0.988 1.059 0.426
N -1.164 -0.004 1.188
C -0.180 -0.949 1.285
C 1.140 -0.525 1.914
C -0.667 -2.289 1.781
H 1.209 1.515 -2.937
H -0.183 0.678 -3.611
H -0.090 2.450 -3.702
H -1.451 2.103 -1.812
H 0.245 -0.861 -0.063
H 1.533 0.107 -0.234
H -1.790 1.791 0.426
H 1.104 -0.719 2.989
H 1.983 -1.086 1.510
H 1.319 0.541 1.772
H -0.874 -2.249 2.854
H -1.578 -2.584 1.268
H 0.089 -3.057 1.615

Product (Å), -5.0 kcal/mol from the start
C -0.222 1.474 -3.214
N -0.719 1.552 -1.857
C 0.092 1.197 -0.817
N 1.335 0.951 -1.018
C -0.595 1.226 0.516
N -0.614 0.321 1.408
C 0.058 -0.959 1.196
C 1.269 -1.016 2.116
C -0.933 -2.060 1.542
H 0.665 2.094 -3.307
H 0.056 0.455 -3.487
H -0.991 1.838 -3.889
H -1.708 1.452 -1.713
H 0.387 -1.078 0.160
H 1.797 0.776 -0.132
H -1.146 2.141 0.731
H 0.953 -0.908 3.154
H 1.779 -1.971 2.003
H 1.979 -0.220 1.894
H -1.280 -1.937 2.567
H -1.799 -2.026 0.882
H -0.461 -3.036 1.442

Bond lengths, start to saddle to product (Å; atoms in order): N4–H14 1.01, 1.31, 2.53; C7–H14 2.62, 1.42, 1.09


C[C@@H]1C(=O)[C@@](F)(Br)CN=C1O → C[C@H]1C(=O)NC[C@](F)(Br)C1=O ([1,3] hydrogen shift)

Start (Å)
C 2.050 -0.466 -0.778
C 0.947 -0.013 0.173
C 0.034 -1.164 0.551
O 0.346 -2.323 0.473
C -1.359 -0.743 0.995
F -2.156 -1.817 1.170
Br -1.145 0.145 2.723
C -1.983 0.203 -0.016
N -1.116 1.267 -0.470
C 0.140 1.140 -0.372
O 0.938 2.140 -0.795
H 2.586 -1.305 -0.344
H 1.630 -0.788 -1.729
H 2.741 0.352 -0.961
H 1.400 0.345 1.103
H -2.292 -0.410 -0.868
H -2.883 0.637 0.417
H 0.347 2.832 -1.116

Saddle point (Å), 34.8 kcal/mol above the start
C 2.144 -0.521 -0.742
C 1.040 -0.036 0.188
C 0.041 -1.137 0.518
O 0.292 -2.308 0.434
C -1.355 -0.663 0.944
F -2.179 -1.719 1.097
Br -1.130 0.199 2.680
C -1.960 0.308 -0.060
N -0.982 1.287 -0.464
C 0.311 1.146 -0.363
O 0.866 2.205 -0.827
H 2.665 -1.361 -0.291
H 1.727 -0.850 -1.693
H 2.845 0.288 -0.929
H 1.477 0.291 1.137
H -2.299 -0.288 -0.911
H -2.825 0.796 0.384
H -0.451 2.398 -0.946

Product (Å), -8.3 kcal/mol from the start
C 2.164 -0.546 -0.734
C 1.046 -0.035 0.164
C 0.047 -1.123 0.494
O 0.261 -2.299 0.371
C -1.323 -0.628 0.951
F -2.180 -1.656 1.104
Br -1.109 0.260 2.668
C -1.885 0.325 -0.086
N -0.929 1.354 -0.413
C 0.430 1.245 -0.403
O 1.141 2.146 -0.799
H 2.671 -1.382 -0.260
H 1.764 -0.888 -1.687
H 2.869 0.258 -0.918
H 1.470 0.280 1.123
H -2.149 -0.288 -0.953
H -2.793 0.780 0.304
H -1.269 2.231 -0.771

Changing bonds at start, saddle and product (Å; atoms numbered as listed): O11–H18 0.97, 1.34, 2.41; N9–H18 2.24, 1.32, 1.01


CCN1C(C)=CCC1Br → CCN1C=CCC1(C)Br

Start (Å)
C -2.088 1.212 -1.005
C -0.725 1.268 -0.341
N -0.122 -0.050 -0.238
C 1.241 -0.209 0.126
C 2.201 0.911 -0.057
C 1.465 -1.452 0.568
C 0.180 -2.227 0.490
C -0.836 -1.109 0.338
Br -1.504 -0.611 2.244
H -2.812 0.697 -0.375
H -2.028 0.703 -1.966
H -2.455 2.223 -1.172
H -0.053 1.892 -0.927
H -0.818 1.711 0.658
H 1.919 1.777 0.543
H 2.244 1.229 -1.099
H 3.195 0.592 0.248
H 2.423 -1.852 0.849
H 0.155 -2.839 -0.420
H -0.032 -2.869 1.339
H -1.775 -1.342 -0.144

Saddle point (Å), 42.2 kcal/mol above the start
C -2.207 1.085 -0.971
C -0.756 1.184 -0.562
N -0.156 -0.119 -0.259
C 1.139 -0.235 0.130
C 2.076 0.911 0.161
C 1.338 -1.543 0.555
C 0.038 -2.225 0.424
C -0.838 -1.263 -0.066
Br -0.351 0.439 2.824
H -2.815 0.709 -0.151
H -2.343 0.454 -1.849
H -2.562 2.084 -1.216
H -0.154 1.651 -1.339
H -0.659 1.744 0.373
H 1.734 1.604 0.932
H 2.126 1.424 -0.798
H 3.070 0.563 0.425
H 2.220 -1.956 1.009
H 0.958 -2.299 -0.472
H -0.199 -3.209 0.786
H -1.886 -1.346 -0.275

Product (Å), 1.9 kcal/mol from the start
C -2.096 1.281 -1.127
C -1.022 1.221 -0.056
N -0.335 -0.059 -0.054
C 0.997 -0.172 0.389
C 2.032 0.607 -0.379
C 1.219 -1.679 0.505
C -0.179 -2.191 0.711
C -1.022 -1.219 0.356
Br 1.130 0.562 2.348
H -2.862 0.524 -0.970
H -1.661 1.126 -2.112
H -2.583 2.255 -1.110
H -0.278 1.993 -0.238
H -1.443 1.415 0.936
H 1.844 1.677 -0.341
H 2.020 0.278 -1.419
H 3.014 0.424 0.047
H 1.931 -1.934 1.285
H 1.615 -2.032 -0.454
H -0.447 -3.187 1.015
H -2.099 -1.232 0.327

Bond lengths, start to saddle to product (Å; atoms in order): C7–H19 1.10, 1.29, 2.14; C8–Br9 2.08, 3.39, 3.43; C4–Br9 3.49, 3.15, 2.10; C6–H19 2.15, 1.33, 1.10